Isomers by computed energy, kcal/mol (gas phase, electronic energies; best shapes found)

| isomer | energy |
|---|---|
| CC#CC1=CC1C(=O)O | 0.0 |
| CC(=C=C1C=C1)C(=O)O | 10.6 ± 0.4 |
| CC1=C=C2[C@@H]3[C@H]2[C@]3(O)O1 | 75.5 ± 0.4 |

---

| isomer | energy |
|---|---|
| CC#CC(=O)CCS | 0.0 |
| CC#C/C(O)=C/CS | 8.5 ± 0.6 |
| C=CC(O)=C=C(C)S | 9.4 ± 0.6 |
| CC=C=C(O)C1CS1 | 10.0 ± 0.6 |
| C=C=C=C(O)CCS | 19.6 ± 0.6 |

---

| isomer | energy |
|---|---|
| CC(C)=CC(C)(C)C(N)=O | 0.0 |
| CC1=CC(C)(C)OC1(C)N | 7.9 ± 0.7 |
| CC(=N)/C(C)=C\C(C)(C)O | 21.8 ± 0.7 |
| CC1(C)C[C@@]2(C)N[C@@]2(C)O1 | 22.7 ± 0.7 |
| C=C(N)/C(C)=C\C(C)(C)O | 25.1 ± 0.7 |
| C=C(C)/C=C(/C)C(C)(N)O | 26.7 ± 0.7 |

---

| isomer | energy |
|---|---|
| C/[O+]=C/C(C)(C)C | 0.0 |
| C=[O+]CC(C)(C)C | 13.3 ± 0.3 |
| COCC[C+](C)C | 16.1 ± 0.3 |
| CCOC[C+](C)C | 17.4 ± 0.3 |
| CC[C+](C)COC | 19.5 ± 0.3 |